Isomers, calculated energies in kcal/mol (electronic energies, gas phase; best shapes found; ±0.6 kcal/mol)

isomer,energy
C[C@H]1O[C@@](C)(F)N[C@]1(C)O,0.0
CC(=O)[C@@H](C)O[C@](C)(N)F,7.6
C=C(F)O[C@H](C)[C@](C)(N)O,24.6

isomer,energy
CCN1CCC[SiH2]C1,0.0
CCN1C[SiH2]CC1C,0.2
CCC[SiH]1CN1CC,11.5
C=CC[SiH2]CNCC,15.6

isomer,energy
C/N=C1\SC(=O)COC1OC,0.0
C=C(O)S/C(=N\C)C(=O)OC,0.3
CN=C=C(OC)OCC(O)=S,43.9

isomer,energy
CC(=N)CCC(C)CO,0.0
C=C(N)CCC(C)CO,3.9
[CH-]=C([NH3+])CCC(C)CO,76.2

isomer,energy
CC/C(C)=C/C(=N)N,0.0
CCC1(C)CC(=N)N1,6.7
C/C=C(\C)C=C(N)N,8.3
CC1(C=C(N)N)CC1,15.8
CC[C@H](C)[C@@H]1NC1=N,31.3
C=C(/C=C(/[NH-])[NH3+])CC,46.2
CCC(C)=C=C([NH-])[NH3+],67.0

isomer,energy
CC1=NC(=S)C(SCF)C1,0.0
CC(C=S)(CCF)N=C=S,6.5
C[C@]1(N=C=S)C[C@H]1SCF,14.2
CC(/C=C\SCF)=N/C=S,23.0
CC1=NC2(CF)S[S+]2[CH-]C1,29.0